Lowest calculated barriers found (electronic energies, gas phase; reactants and products apart; closed-shell steps only)

**CCC(=C=O)C(C)NC**

| product | barrier (kcal/mol) | reaction energy (kcal/mol) | kind |
|---|---|---|---|
| C/C=C(/CC)C(=O)NC | 36.8 ± 0.6 | -25.4 ± 0.6 | [1,3] shift of a group |
| C/C=N/C.CCC#CO | 43.6 ± 0.6 | +45.0 ± 0.6 |  |
| CC[C@H]1C(=O)N(C)[C@@H]1C | 57.7 ± 0.6 | -23.9 ± 0.6 |  |
| CC/C(=C\NC)C(C)=O | 57.9 ± 0.7 | -17.0 ± 0.6 | [1,3] shift of a group |
| C.CCC(=C=O)/C=N/C | 79.3 ± 2.1 | +7.2 ± 0.6 | loss of methane |

**CC(=C=N)C(=N)C#N**

| product | barrier (kcal/mol) | reaction energy (kcal/mol) | kind |
|---|---|---|---|
| C/C(C#N)=C(/N)C#N | 43.0 ± 0.6 | -26.6 ± 0.6 | [1,5] hydrogen shift |
| CC1(C(=N)C#N)C=N1 | 64.0 ± 0.6 | +17.9 ± 0.6 |  |
| CC=C=N.N#CC#N | 73.7 ± 0.6 | +20.6 ± 0.6 |  |
| C/C(C#N)=C(\N)C#N | 81.6 ± 0.6 | -23.8 ± 0.6 | [1,5] hydrogen shift |

**C=C=C=C(C)C(N)CC**

| product | barrier (kcal/mol) | reaction energy (kcal/mol) | kind |
|---|---|---|---|
| C=CC#CC.CCC=N | 46.5 ± 0.6 | +10.5 ± 0.6 |  |
| C/C=C\N.C=CC#CC | 54.2 ± 0.6 | +12.4 ± 0.6 |  |
| C=C=C1[C@H](C)[C@H](N)[C@@H]1C | 71.4 ± 2.1 | -2.6 ± 0.6 |  |
| C=C=C=CC.CCC=N | 102.0 ± 0.6 | +21.1 ± 0.6 |  |

**C=C(NC)C1(C)CCC1**

| product | barrier (kcal/mol) | reaction energy (kcal/mol) | kind |
|---|---|---|---|
| C/N=C(/C)C1(C)CCC1 | 60.8 ± 0.6 | -1.3 ± 0.6 | [1,3] hydrogen shift |
| [CH-]=C([NH2+]C)C1(C)CCC1 | 72.4 ± 0.6 | +67.5 ± 0.6 | [1,3] hydrogen shift |

**CC1C/C(=N\O)CCN1**

| product | barrier (kcal/mol) | reaction energy (kcal/mol) | kind |
|---|---|---|---|
| CC1C/C(=[NH+]\[O-])CCN1 | 60.3 ± 0.6 | +11.8 ± 0.6 | [1,2] hydrogen shift |
| CC1C=C([N-]O)CC[NH2+]1 | 65.6 ± 0.7 | +54.6 ± 0.6 | hydrogen shift |
| C=CC/C(CCN)=N\O | 74.0 ± 0.7 | +19.5 ± 0.6 |  |
| C[C@H]1C[C@@H](N=O)CCN1 | 83.8 ± 0.6 | +17.6 ± 0.6 | [1,3] hydrogen shift |
| C[C@H]1C[C@H](N=O)CCN1 | 90.2 ± 0.6 | +18.5 ± 0.6 | [1,3] hydrogen shift |
| C/C=N/CC/C(C)=N/O | 101.5 ± 0.6 | +12.9 ± 0.6 |  |
| C.O/N=C1\CC=NCC1 | 104.3 ± 0.6 | +16.4 ± 0.6 | loss of methane |
| C=NC(C)C/C(C)=N\O | 115.8 ± 0.6 | +15.0 ± 0.6 |  |

**CC(O)(S)CO.COP(O)CS**

| product | barrier (kcal/mol) | reaction energy (kcal/mol) | kind |
|---|---|---|---|
| COP(O)OCC(C)(O)S.CS | 67.0 ± 0.8 | -13.8 ± 0.8 |  |

**FC(=C=S)C1(F)CC1**

| product | barrier (kcal/mol) | reaction energy (kcal/mol) | kind |
|---|---|---|---|
| FC1=C(F)C(=S)CC1 | 37.0 ± 0.6 | -41.6 ± 0.6 | [1,3] shift of a group |
| FC(=S)C(F)=C1CC1 | 57.5 ± 0.6 | -8.3 ± 0.6 | [1,3] shift of a group |
| F.FC(=C=S)C1=CC1 | 71.4 ± 0.6 | +32.8 ± 0.6 | loss of hydrogen fluoride |
| FCCC(F)=C=C=S | 76.4 ± 0.6 | -10.9 ± 0.6 |  |

**C/C=C(/N)C(C)N**

| product | barrier (kcal/mol) | reaction energy (kcal/mol) | kind |
|---|---|---|---|
| C=C/C(N)=C/C.N | 60.5 ± 0.5 | +13.3 ± 0.5 | loss of ammonia |
| CCC(=N)C(C)N | 63.5 ± 0.5 | -2.7 ± 0.5 | [1,3] hydrogen shift |
| C=C/C(N)=C\C.N | 70.5 ± 0.5 | +14.8 ± 0.5 | loss of ammonia |
| CC[C@]1(N)C[C@H]1N | 73.0 ± 0.5 | +11.0 ± 0.5 |  |
| C.C=C/C(N)=C/N | 73.6 ± 0.5 | +15.2 ± 0.5 | loss of methane |
| C/C=C(/[NH3+])[C-](C)N | 79.2 ± 0.5 | +58.9 ± 0.5 | [1,3] hydrogen shift |